Reactions found by calculation (electronic energies, gas phase; products apart; closed-shell steps only; ±0.5 kcal/mol)

reactant: C=CCO[CH:1]([OH:2])[F:3]
product: C=CCO[CH:1]=[O:2].[FH:3]
bonds: broken C1-F3, O2-H4; formed F3-H4
reaction energy: 0 kcal/mol
barrier: 33 kcal/mol

reactant: C=CC[O:1][CH:2](F)[OH:3]
product: C=CC[OH:1].F[CH:2]=[O:3]
bonds: broken O1-C2, O3-H4; formed O1-H4
reaction energy: 10 kcal/mol
barrier: 44 kcal/mol

reactant: O[CH:4](F)[O:3][CH2:2]C=[CH2:1]
product: C([CH3:1])=[CH2:2].O[C:4](F)=[O:3]
bonds: broken C2-O3, C4-H5; formed C1-H5
reaction energy: -10 kcal/mol
barrier: 51 kcal/mol

reactant: O[CH:4]([O:3][CH2:2]C=[CH2:1])[F:5]
product: C([CH2:1][F:5])=[CH2:2].O[CH:4]=[O:3]
bonds: broken C2-O3, C4-F5; formed C1-F5
reaction energy: 3 kcal/mol
barrier: 53 kcal/mol

reactant: FC(OC[CH:2]=[CH2:1])[OH:3]
product: F[C@@H]1OC[C@H:2]([CH3:1])[O:3]1
bonds: broken O3-H4; formed C1-H4, C2-O3
reaction energy: -14 kcal/mol
barrier: 59 kcal/mol

reactant: FC(OC[CH:2]=[CH2:1])[OH:3]
product: FC1OC[CH2:2][CH2:1][O:3]1
bonds: broken O3-H4; formed C1-O3, C2-H4
reaction energy: -12 kcal/mol
barrier: 72 kcal/mol

reactant: CP(C)/C=C/c1cc[cH:1][c:2]([SiH3:3])c1
product: CP(C)/C=C/C1=C[C@H:2]2[C@@H:1](C=C1)[SiH2:3]2
bonds: broken Si3-H4; formed C1-Si3, C2-H4
reaction energy: 38 kcal/mol
barrier: 97 kcal/mol